Lowest calculated barriers found (electronic energies, gas phase; products apart; ±0.018 eV)

reaction, barrier, reaction energy (eV)
C#CC(C)(N)O -> C#CC(C)=O.N | 1.79 | 0.32
C#CC(C)(N)O -> C#C.CC(N)=O | 2.29 | -0.09
C#CC(C)(N)O -> C#CC(C)=N.O | 2.34 | 0.38
C#CC(C)(N)O -> CC1(O)[C-]=C[NH2+]1 | 2.44 | 2.15
C#CC(C)(N)O -> C#CC(=C)N.O | 2.58 | 0.54
C#CC(C)(N)O -> CC(N)=C=CO | 2.63 | -0.09
C#CC(C)(N)O -> C#C.CC(=N)O | 2.75 | 0.36